Loss of carbon monoxide, calculated reaction energy and barrier (electronic energies, gas phase; products apart, ions in contact; closed-shell steps only; ±0.7 kcal/mol)

(reaction energy, barrier; kcal/mol)
CC(C)(C)C(C#[O+])C=O | C[C+](C)C(C)C=O.[C-]#[O+] | 14 | 32
CC(C)(C)C(C#[O+])C=O | CC(C)(C)CC#[O+].[C-]#[O+] | -12 | 44
C[C@@H]1C[C@@]1(/N=C\O)C(F)=C=O | C[C@@H]1C[C@]12N=CO[C@H]2F.[C-]#[O+] | -31 | 45
CC1(O)CC=NC(=O)C1=O | CC1(O)CC=NC1=O.[C-]#[O+] | -3 | 56
CC(/C=N/C=O)(CCl)[SiH2]O | CC(C=N)(CCl)[SiH2]O.[C-]#[O+] | 2 | 73